[1,3] hydrogen shift, calculated reaction energy (gas phase, electronic energies; closed-shell steps only; from a machine-learned potential)

reaction energy in kJ/mol
CC1(C)C2=C(O)CC21>>CC1(C)[C@@H]2C(=O)C[C@@H]21  -211 ± 1
CNC(S)=C=C(C#N)CO>>CNC(=S)/C=C(/C#N)CO  -147 ± 3
C#CC(CO)C(=O)NN=C>>C#CC(CO)/C(O)=N\N=C  37 ± 3
O=C1COC(=C=CNO)N1>>ONC=C=C1N=C(O)CO1  44 ± 3
CC#CC(=S)C=C(F)F>>CC#CC(S)=C=C(F)F  100 ± 3
O/C=C(\P)C(O)F>>O=C[C@@H](P)[C@@H](O)F  -13 ± 2
CCC(=O)C(C)C(=O)O>>CC/C(O)=C(\C)C(=O)O  -6 ± 2
C=C(/C(CC)=N\CC)P(C)O>>C=C(/C(=C\C)NCC)P(C)O  10 ± 3
C[Si]1(C)CSC=C(N)C1=S>>C[Si]1(C)CSCC(=N)C1=S  25 ± 3
COS(=O)(=O)OCOC(C)=O>>C=C(O)OCOS(=O)(=O)OC  124 ± 3